Retro-[4+2] cycloaddition, calculated reaction energy (gas phase, electronic energies; products apart; closed-shell steps only; ±2 kJ/mol)

(reaction energy; kJ/mol)
- NC1C=C(O)CC(=O)O1 → C=C(O)/C=C/N.O=C=O: -3
- O=C1CCC=NN1S → C=C/N=N/S.C=C=O: 208
- C=C=C=C1C[C@@]2(C)C=N[C@@H]12 → C=C=C=C=C.CC1=CN=C1: 258
- OC1=C=CCNC1 → C#CC(=C)O.C=N: 62
- NC1N=COPN1 → C#N.N/C=[NH+]/P[O-]: 110
- ClC1C=COCN1 → C=N.O=C/C=C/Cl: 114